Lowest calculated barriers found (gas phase, no zero-point energy; products apart; from a machine-learned potential)

reactant: N=CO[SiH]1COS1
product: [S-][SiH]1OC=[NH+]CO1
reaction energy: -54 ± 1 kcal/mol
barrier: 35 ± 2 kcal/mol

reactant: N=CO[SiH]1COS1
product: C=[O+][SiH]([S-])OC=N
reaction energy: -21 ± 1 kcal/mol
barrier: 39 ± 2 kcal/mol

reactant: N=CO[SiH]1COS1
product: C#N.O[SiH]1COS1
reaction energy: +10 ± 1 kcal/mol
barrier: 65 ± 1 kcal/mol

* * *

reactant: S=C1[C@@H]2C[C@H]12
product: C=CC=C=S
reaction energy: -22 ± 1 kcal/mol
barrier: 38 ± 1 kcal/mol

reactant: S=C1[C@@H]2C[C@H]12
product: SC1=C2CC12
reaction energy: +33 ± 1 kcal/mol
barrier: 71 ± 1 kcal/mol

* * *

reactant: C=CCS/C=C/Cc1ccccc1
product: C=CCC(C=S)Cc1ccccc1
reaction energy: -1 ± 1 kcal/mol
barrier: 25 ± 1 kcal/mol

reactant: C=CCS/C=C/Cc1ccccc1
product: C=C=C.S=CCCc1ccccc1
reaction energy: +34 ± 1 kcal/mol
barrier: 61 ± 1 kcal/mol

reactant: C=CCS/C=C/Cc1ccccc1
product: C=CCS[C@H]1[C@H]2C=C[C@@H]3C(=C2)C[C@H]13
reaction energy: +65 ± 1 kcal/mol
barrier: 86 ± 1 kcal/mol